Loss of formaldehyde, calculated reaction energy and barrier (electronic energies, gas phase; products apart; closed-shell steps only; machine-learned potential, ±0.6 kcal/mol)

reaction energy, barrier in kcal/mol
C=C(O)C(CO)(CF)N=O → C/C(O)=C(\CF)N=O.C=O: 6, 42
C/N=C(/CS)C(S)CO → C=O.CN/C(=C/S)CS: 18, 42
COSC#N → C=O.N=C=S: -8, 43
O=C1CC(CO)C=C1Cl → C=O.O=C1CC=CC1Cl: 25, 52
C=C=C(CCO)OCO → C=C=C(O)CCO.C=O: 17, 53
COC(=C=S)C#CC#N → C=O.N#CC=C=C=C=S: 6, 54
C/C=C(/CC)C(O)C=O → C=C/C(=C\O)CC.C=O: 26, 60
C=C(OC)C(N)=C(C)C → C=C=C(N)C(C)C.C=O: 30, 65
C[C@H](CO)[C@H]1CCO1 → C/C=C/OCC.C=O: 17, 77
C=CC(C)(CC)P(C)OC → C=CC(C)(CC)PC.C=O: 31, 84
O=C1CC(CO)C=C1Cl → C=O.O=C1CCC=C1Cl: 20, 94
CCC(=O)C(C)(CO)CS → C=O.CCC(=O)C(C)CS: 21, 98